[1,2] shift of a group, calculated (gas phase, electronic energies; closed-shell steps only; from a machine-learned potential, ±0.7 kcal/mol)

(barrier; kcal/mol)
BrC1CC2=C1CO2 → Br[C@@H]1C[C@@]12[C]OC2: 30.6
C[C@@H](N)P(C)C[C@H](O)Br → CC=P(C)(N)CC(O)Br: 76.5
CC(=O)Cc1c[n+](C)[c-]n1C → CC(=O)Cc1cnc(C)n1C: 58.6
CNOCC(C)OC#CN → CC(C[NH+](C)[O-])OC#CN: 75.8